Calculated reactions, lowest barriers found (gas phase, electronic energies; reactants and products apart; closed-shell steps only; machine-learned potential)

reaction, barrier, reaction energy (kJ/mol)
O=C1NCCNC1O -> NCCNC(=O)C=O | 180 ± 2 | 30 ± 2
O=C1NCCNC1O -> OC1=NCCNC1O | 191 ± 2 | 46 ± 2
O=C1NCCNC1O -> O[C@]12NCCN[C@H]1O2 | 194 ± 2 | 130 ± 2
O=C1NCCNC1O -> O.O=C1C=NCCN1 | 238 ± 2 | 48 ± 2
O=C1NCCNC1O -> OC1=C(O)NCCN1 | 317 ± 2 | 99 ± 2
CC1=N[C@H](N)[C@](C)(N)N=C1 -> CC(=C/N=C(\C)N)/N=C/N | 135 ± 3 | 3 ± 3
CC1=N[C@H](N)[C@](C)(N)N=C1 -> CC1=CNC(C)(N)C(N)=N1 | 206 ± 3 | -45 ± 3
CC1=N[C@H](N)[C@](C)(N)N=C1 -> CC1=CN=C(C)C(N)N1N | 262 ± 9 | 91 ± 3
CC1=N[C@H](N)[C@](C)(N)N=C1 -> C[C@@]12CN1[C@@](C)(N)C(N)=N2 | 263 ± 3 | 12 ± 3
CC1=N[C@H](N)[C@](C)(N)N=C1 -> C=C1C=N[C@@](C)(N)[C@@H](N)N1 | 283 ± 3 | 0 ± 3
O=C(F)C1(F)CC=CC1 -> F.O=C(F)C1=CC=CC1 | 255 ± 3 | 13 ± 3
O=C(F)C1(F)CC=CC1 -> O=C1[C@H]2C[C@]1(F)C[C@H]2F | 308 ± 3 | 108 ± 3
O=C(F)C1(F)CC=CC1 -> F[C@]12C[C@@H]3O[C@@]1(F)[C@@H]3C2 | 325 ± 3 | 206 ± 3
O=C(F)C1(F)CC=CC1 -> C=CC1CC(F)=C(F)O1 | 326 ± 3 | 176 ± 3
O=C(F)C1(F)CC=CC1 -> O[C@]1(F)[C@@H]2C=C[C@@]1(F)C2 | 342 ± 3 | 172 ± 3
O=C(F)C1(F)CC=CC1 -> FC1=CC=CC1.O=CF | 373 ± 9 | 110 ± 3
O=C(F)C1(F)CC=CC1 -> FC1(F)CC=CC1.[C-]#[O+] | 394 ± 3 | 33 ± 3
C=C(Cl)OC.O[C@]12CC[C@H]1O2 -> CO[C@@](C)(Cl)O[C@]12CC[C@H]1O2 | 156 ± 3 | -98 ± 3
CCC(C)C/C=C(/C)S -> CCC(C)CCC(C)=S | 216 ± 3 | -4 ± 3
CCC(C)C/C=C(/C)S -> C=CC(C)=S.CCCC | 266 ± 3 | 83 ± 3
CCC(C)C/C=C(/C)S -> C=C=CCC(C)CC.S | 348 ± 3 | 153 ± 3
CCC(C)C/C=C(/C)S -> C[C@H]1CC[C@@H]([C@H](C)S)C1 | 393 ± 3 | -51 ± 3
CCC(C)C/C=C(/C)S -> CC[C@@H]1C[C@H]([C@H](C)S)C1 | 423 ± 3 | 22 ± 3
C[C@H]1CC(=C=N)[C@H]1Cl -> CC1C=C(C(=N)Cl)C1 | 143 ± 2 | -54 ± 2
C[C@H]1CC(=C=N)[C@H]1Cl -> CC1C=C(C#N)C1.Cl | 143 ± 2 | -31 ± 2
C[C@H]1CC(=C=N)[C@H]1Cl -> C[C@H]1C[C@@]2(C=N2)[C@H]1Cl | 270 ± 2 | 54 ± 2
CC1(/C=C(\CN)CBr)CC1 -> CC/C(C)=C/C(=C/N)CBr | 269 ± 3 | -64 ± 3
CC1(/C=C(\CN)CBr)CC1 -> C.N/C=C(\C=C1CC1)CBr | 390 ± 3 | 91 ± 3
C#COCOC(N)O -> C#COCO.NC=O | 130 ± 2 | 0 ± 2
C#COCOC(N)O -> C#COCOC=O.N | 166 ± 2 | 15 ± 2
C#COCOC(N)O -> C#COCOC=N.O | 236 ± 2 | 57 ± 2
C#COCOC(N)O -> OC1NC[C]OCO1 | 285 ± 3 | 59 ± 2